Calculated reaction path (electronic energies, gas phase; machine-learned potential, ±0.6 kcal/mol)

CN(N)C(O)ON → CNN.NOC=O

Reactant (Å):
C -0.49 1.79 -0.55
N -0.54 0.40 -0.12
N -1.58 0.29 0.85
C 0.72 -0.05 0.43
O 1.76 0.19 -0.43
O 0.60 -1.42 0.75
N 0.60 -2.15 -0.48
H -1.47 2.06 -0.94
H 0.27 1.90 -1.32
H -0.25 2.47 0.28
H -1.69 -0.69 1.06
H -1.28 0.74 1.72
H 0.95 0.44 1.39
H 1.67 -0.49 -1.12
H 1.04 -3.03 -0.22
H -0.37 -2.35 -0.69

Transition state (Å), 32.3 kcal/mol above it:
C -0.20 1.97 -0.43
N -0.26 0.51 -0.38
N -1.60 0.09 -0.12
C 0.92 -0.11 0.43
O 1.65 -0.43 -0.64
O 0.47 -1.17 1.23
N 0.07 -2.27 0.37
H -0.87 2.32 -1.21
H 0.82 2.26 -0.64
H -0.51 2.39 0.53
H -1.56 -0.93 -0.13
H -1.82 0.35 0.83
H 1.33 0.61 1.14
H 0.52 -0.03 -1.19
H 0.89 -2.40 -0.23
H 0.08 -3.04 1.04

Product (Å), at +3.6 kcal/mol:
C -0.74 2.27 -0.72
N -0.35 0.90 -0.42
N -1.59 0.13 -0.26
C 1.72 -0.68 0.76
O 2.20 -0.99 -0.29
O 0.79 -1.39 1.41
N 0.27 -2.48 0.62
H -1.47 2.34 -1.53
H 0.15 2.84 -0.99
H -1.18 2.73 0.17
H -1.27 -0.82 -0.06
H -1.97 0.45 0.63
H 1.99 0.19 1.36
H 0.06 0.52 -1.27
H 1.00 -2.64 -0.08
H 0.31 -3.25 1.28

Changing bonds at start, saddle and product (Å; atoms numbered as listed): N2-C4 1.45, 1.56, 2.87; O5-H14 0.97, 1.32, 2.79; N2-H14 2.58, 1.25, 1.01


CCO[C@]1(F)OCNC[C@@H]1C → C=NC[C@H](C)[C@](O)(F)OCC

Reactant (Å):
C 2.36 -1.75 -1.40
C 1.69 -1.45 -0.08
O 0.45 -0.76 -0.31
C 0.43 0.56 0.06
F 1.43 1.23 -0.60
O 0.75 0.75 1.40
C -0.25 0.19 2.28
N -1.55 0.75 2.08
C -1.96 0.61 0.69
C -0.92 1.16 -0.29
C -1.31 0.92 -1.74
H 1.69 -2.32 -2.05
H 3.26 -2.33 -1.24
H 2.63 -0.82 -1.91
H 2.32 -0.85 0.56
H 1.43 -2.37 0.44
H 0.10 0.39 3.28
H -0.31 -0.89 2.10
H -1.54 1.73 2.34
H -2.11 -0.46 0.49
H -2.92 1.10 0.54
H -0.81 2.23 -0.11
H -0.56 1.33 -2.42
H -1.40 -0.14 -1.94
H -2.27 1.40 -1.95

Transition state (Å), 46.2 kcal/mol above it:
C 2.43 -1.65 -1.20
C 1.71 -1.31 0.09
O 0.47 -0.66 -0.16
C 0.53 0.78 0.02
F 1.38 1.24 -1.06
O 0.94 1.17 1.16
C -0.79 -0.39 2.46
N -1.39 0.60 1.93
C -1.90 0.59 0.56
C -0.88 1.26 -0.37
C -1.30 0.99 -1.81
H 1.80 -2.26 -1.84
H 3.35 -2.20 -0.99
H 2.68 -0.73 -1.74
H 2.32 -0.68 0.73
H 1.48 -2.23 0.63
H -0.25 -0.25 3.38
H -0.81 -1.34 1.95
H -1.19 1.51 2.33
H -2.04 -0.45 0.28
H -2.85 1.11 0.55
H -0.88 2.34 -0.18
H -0.63 1.52 -2.49
H -1.23 -0.07 -2.02
H -2.32 1.32 -2.00

Product (Å), at +9.9 kcal/mol:
C 2.66 -1.34 -1.31
C 2.03 -1.00 0.03
O 0.69 -0.53 -0.15
C 0.52 0.83 -0.01
F 1.32 1.47 -0.93
O 0.95 1.31 1.21
C -1.67 -0.71 2.64
N -1.51 0.36 1.98
C -1.88 0.33 0.57
C -0.94 1.16 -0.30
C -1.29 0.95 -1.77
H 2.05 -2.08 -1.84
H 3.65 -1.75 -1.16
H 2.74 -0.45 -1.93
H 2.61 -0.26 0.57
H 1.95 -1.89 0.65
H -1.40 -0.73 3.69
H -2.07 -1.63 2.20
H 0.23 1.19 1.83
H -1.93 -0.70 0.19
H -2.88 0.76 0.49
H -1.06 2.21 -0.03
H -0.70 1.61 -2.40
H -1.09 -0.07 -2.06
H -2.34 1.17 -1.94

Bond lengths, start to saddle to product (Å; atoms in order): O6-C7 1.44, 2.67, 3.61; N8-H19 1.01, 1.01, 1.93; O6-H19 2.66, 2.45, 0.97


CCN1COC1(C)S → CC[NH+]1COC1(C)[S-] ([1,3] hydrogen shift)

Reactant (Å):
C -2.40 -0.35 -0.49
C -1.03 0.29 -0.63
N -0.21 -0.06 0.51
C 0.36 -1.41 0.59
O 1.62 -0.88 1.01
C 1.17 0.43 0.61
C 1.86 0.87 -0.67
S 1.42 1.71 1.86
H -2.32 -1.43 -0.41
H -2.89 0.02 0.41
H -3.02 -0.12 -1.35
H -0.57 -0.03 -1.57
H -1.11 1.37 -0.65
H 0.43 -1.91 -0.38
H -0.09 -2.07 1.33
H 1.78 0.09 -1.42
H 2.91 1.05 -0.46
H 1.41 1.79 -1.06
H 0.64 1.11 2.76

Transition state (Å), 27.4 kcal/mol above it:
C -2.39 -0.31 -0.26
C -1.02 0.28 -0.55
N -0.10 -0.01 0.54
C 0.42 -1.38 0.71
O 1.76 -0.93 0.78
C 1.35 0.44 0.51
C 1.95 0.93 -0.78
S 1.33 1.55 1.91
H -2.33 -1.39 -0.17
H -2.79 0.10 0.66
H -3.08 -0.08 -1.08
H -0.61 -0.11 -1.49
H -1.08 1.37 -0.63
H 0.23 -2.01 -0.16
H 0.08 -1.86 1.63
H 1.80 0.21 -1.58
H 3.01 1.07 -0.62
H 1.52 1.89 -1.06
H -0.08 0.72 1.63

Product (Å), at +14.0 kcal/mol:
C -2.42 -0.25 -0.25
C -1.06 0.37 -0.47
N -0.11 0.00 0.58
C 0.50 -1.34 0.65
O 1.76 -0.86 1.01
C 1.44 0.55 0.64
C 1.93 0.80 -0.77
S 1.63 1.75 1.82
H -2.36 -1.34 -0.24
H -2.85 0.08 0.70
H -3.10 0.04 -1.04
H -0.63 0.06 -1.42
H -1.11 1.46 -0.47
H 0.46 -1.79 -0.35
H 0.06 -2.01 1.39
H 1.70 -0.02 -1.44
H 3.01 0.91 -0.71
H 1.52 1.73 -1.15
H -0.43 0.31 1.50

Changing bonds at start, saddle and product (Å; atoms numbered as listed): S8-H19 1.34, 1.66, 2.54; N3-H19 2.67, 1.31, 1.02